Calculated relative energies of isomers, kcal/mol (electronic energies, gas phase; best shapes found)

| isomer | energy |
|---|---|
| C=C1C=C(Br)C=C1N(C)C | 0.0 |
| C=[N+](C)[c-]1cc(Br)cc1C | 11.6 ± 0.7 |
| CC1=CC(Br)=C=C1N(C)C | 51.9 ± 0.7 |
| CC1=C(N(C)C)C(Br)=C=C1 | 59.5 ± 2.1 |
| CC1=C(N(C)C)C([C]Br)=C1 | 68.8 ± 0.7 |